Computed reactions and barriers (gas phase, electronic energies; reactants and products apart; closed-shell steps only)

reactant: C=C[C:4](C)=[CH2:3].COC[N:1]=[C:2]=N
product: C=C[C:4]1(C)[N:1](COC)[C:2](=N)[CH2:3]1
bonds: formed N1-C4, C2-C3
reaction energy: -0.71 ± 0.03 eV
barrier: 1.43 ± 0.03 eV

reactant: CC(C=[CH2:4])=[CH2:3].COC[N:1]=[C:2]=N
product: COC[N:1]1[C:2](=N)[CH2:3]C(C)=C[CH2:4]1
bonds: formed N1-C4, C2-C3
reaction energy: -1.65 ± 0.03 eV
barrier: 1.56 ± 0.03 eV

reactant: C=C(C)[CH:3]=[CH2:4].CO[CH2:1]N=[C:2]=N
product: C=C(C)[CH:3]([C:2](=N)/N=[CH:1]/OC)[CH3:4]
bonds: broken C1-H5; formed C2-C3, H5-C4
reaction energy: -1.43 ± 0.03 eV
barrier: 1.75 ± 0.03 eV

reactant: CC(C=[CH2:4])=[CH2:3].CO[CH2:1]N=C=[NH:2]
product: CC(=C[CH3:4])[CH3:3].CO/[CH:1]=N\C#[N:2]
bonds: broken C1-H5, N2-H6; formed H5-C4, H6-C3
reaction energy: -0.63 ± 0.03 eV
barrier: 1.82 ± 0.04 eV

reactant: C=C(C)[CH:2]=[CH2:3].COCN=C=[NH:1]
product: C=C(C)[CH2:2][CH2:3][N:1]=C=NCOC
bonds: broken N1-H4; formed N1-C3, H4-C2
reaction energy: -0.59 ± 0.03 eV
barrier: 2.59 ± 0.03 eV

reactant: C=C(C)[CH:3]=[CH2:4].N=[C:2]=N[CH2:1]F
product: C=C(C)[CH2:3][CH2:4][C:2](=N)/N=[CH:1]\F
bonds: broken C1-H5; formed C2-C4, H5-C3
reaction energy: -1.01 ± 0.03 eV
barrier: 1.44 ± 0.03 eV

reactant: C=C[C:4](C)=[CH2:3].CS(=O)(=O)[CH2:1]N=[C:2]=N
product: C=C[CH:4](C)[CH2:3][C:2](=N)/N=[CH:1]\S(C)(=O)=O
bonds: broken C1-H5; formed C2-C3, H5-C4
reaction energy: -0.44 ± 0.04 eV
barrier: 1.49 ± 0.04 eV

reactant: C=C(C)[CH:3]=[CH2:4].N=C=NCS(=O)([CH3:1])=[O:2]
product: C=C(C)[CH:3]([O:2]S(=O)(CN=C=N)=[CH2:1])[CH3:4]
bonds: broken C1-H5; formed O2-C3, H5-C4
reaction energy: 1.40 ± 0.04 eV
barrier: 2.76 ± 0.04 eV

reactant: C=[CH:4]C(C)=[CH2:3].CO[C:1](CN=C=N)=[O:2]
product: C=[C:4]=C(C)[CH2:3][C:1](CN=C=N)(OC)[OH:2]
bonds: broken C4-H5; formed C1-C3, O2-H5
reaction energy: 0.58 ± 0.04 eV
barrier: 2.23 ± 0.04 eV

reactant: C[SH:3].N=[C:2]=[N:1]CC=O
product: C[S:3][C:2](=N)[NH:1]CC=O
bonds: broken S3-H4; formed N1-H4, C2-S3
reaction energy: -1.04 ± 0.02 eV
barrier: 1.53 ± 0.02 eV

reactant: C[SH:3].O=CC[N:1]=C=[NH:2]
product: C[S:3][N:1]([C][NH2:2])CC=O
bonds: broken S3-H4; formed N1-S3, N2-H4
reaction energy: 0.48 ± 0.02 eV
barrier: 1.73 ± 0.02 eV

reactant: CS.O=CC[N:1]=C=[NH:2]
product: CS.O=CC[NH:1]C#[N:2]
bonds: broken N2-H3; formed N1-H3
reaction energy: -0.16 ± 0.02 eV
barrier: 1.80 ± 0.03 eV

reactant: N=[C:2]=[N:1]CC=O.S[CH3:3]
product: N=[C:2]([NH:1]CC=O)[CH2:3]S
bonds: broken C3-H4; formed N1-H4, C2-C3
reaction energy: -1.08 ± 0.02 eV
barrier: 3.26 ± 0.02 eV

reactant: C[SH:3].SCN=[C:1]=[NH:2]
product: C[S:3]/[C:1](=N\CS)[NH2:2]
bonds: broken S3-H4; formed C1-S3, N2-H4
reaction energy: -1.00 ± 0.02 eV
barrier: 1.33 ± 0.02 eV

reactant: C[SH:4].N=[C:2]=N[CH2:1][SH:3]
product: C[S:4][C:2](=N)N=[CH2:1].[SH2:3]
bonds: broken C1-S3, S4-H5; formed C2-S4, S3-H5
reaction energy: -0.07 ± 0.02 eV
barrier: 1.56 ± 0.03 eV

reactant: C[SH:3].N=C=NC[CH:1]=[CH2:2]
product: C[S:3][CH2:2][CH2:1]CN=C=N
bonds: broken S3-H4; formed C1-H4, C2-S3
reaction energy: -1.03 ± 0.02 eV
barrier: 2.05 ± 0.03 eV

reactant: C=CC[N:1]=[C:2]=N.[CH3:3][SH:4]
product: C=CC[N:1]([C:2](=N)[SH:4])[CH3:3]
bonds: broken C3-S4; formed N1-C3, C2-S4
reaction energy: -0.72 ± 0.02 eV
barrier: 3.38 ± 0.02 eV

reactant: N=C=NC[CH:1]=[CH2:2].S[CH3:3]
product: N=C=NC[CH2:1][CH2:2][CH2:3]S
bonds: broken C3-H4; formed C1-H4, C2-C3
reaction energy: -1.08 ± 0.02 eV
barrier: 3.85 ± 0.02 eV

reactant: CO[C:1](CN=C=N)=[O:2].S[CH3:3]
product: CO[C:1](CN=C=N)([OH:2])[CH2:3]S
bonds: broken C3-H4; formed C1-C3, O2-H4
reaction energy: 0.04 ± 0.03 eV
barrier: 3.44 ± 0.03 eV

reactant: COC(=O)CN=[C:1]=[NH:2].[CH3:3][SH:4]
product: COC(=O)C/N=[C:1](\[NH:2][SH:4])[CH3:3]
bonds: broken C3-S4; formed C1-C3, N2-S4
reaction energy: -0.50 ± 0.03 eV
barrier: 3.76 ± 0.09 eV

reactant: C[SH:3].N=C=NCC[C:1]#[N:2]
product: C[S:3][C:1](CCN=C=N)=[NH:2]
bonds: broken S3-H4; formed C1-S3, N2-H4
reaction energy: -0.38 ± 0.03 eV
barrier: 2.16 ± 0.03 eV

reactant: N=C=NCC[C:1]#[N:2].[CH3:3][SH:4]
product: N=C=NCC/[C:1](=[N:2]/[CH3:3])[SH:4]
bonds: broken C3-S4; formed C1-S4, N2-C3
reaction energy: -0.21 ± 0.03 eV
barrier: 3.73 ± 0.03 eV

reactant: C[N:1]=[C:2]=N.C[SH:3]
product: C[NH:1][C:2](=N)[S:3]C
bonds: broken S3-H4; formed N1-H4, C2-S3
reaction energy: -0.99 ± 0.02 eV
barrier: 1.49 ± 0.02 eV

reactant: CCCN=[C:1]=[NH:2].C[SH:3]
product: CCC/N=[C:1](/[NH2:2])[S:3]C
bonds: broken S3-H4; formed C1-S3, N2-H4
reaction energy: -0.94 ± 0.02 eV
barrier: 1.36 ± 0.02 eV

reactant: C[SH:3].c1csc(CN=[C:1]=[NH:2])c1
product: C[S:3]/[C:1](=N\Cc1cccs1)[NH2:2]
bonds: broken S3-H4; formed C1-S3, N2-H4
reaction energy: -0.98 ± 0.03 eV
barrier: 1.30 ± 0.03 eV

reactant: C[SH:3].N=[C:2]=[N:1]Cc1cccs1
product: C[S:3][C:2](=N)[NH:1]Cc1cccs1
bonds: broken S3-H4; formed N1-H4, C2-S3
reaction energy: -1.09 ± 0.03 eV
barrier: 1.52 ± 0.03 eV

reactant: C(=[N:1]Cc1cccs1)=[NH:2].C[SH:3]
product: C[S:3][N:1]([C][NH2:2])Cc1cccs1
bonds: broken S3-H4; formed N1-S3, N2-H4
reaction energy: 0.44 ± 0.03 eV
barrier: 1.60 ± 0.03 eV